[1,5] hydrogen shift: 10 computed examples (gas phase, no zero-point energy; closed-shell steps only; ±0.6 kcal/mol)

barrier in kcal/mol
- C=C(C#N)CC([O-])C(C)C → [CH-]=C(C#N)CC(O)C(C)C: 10
- C=C(C#N)CC([O-])CN → [CH-]=C(C#N)CC(O)CN: 12
- CP(C)C(Cl)CCc1ccco1 → CP(C)C(Cl)C/C=C1/C=CCO1: 92
- C=C(CC#N)CC([O-])C#CC → C=C([CH-]C#N)CC(O)C#CC: 2
- C/N=C(\F)C1=C(O)CC1 → CN/C(F)=C1/CC=C1O: 76
- CC#C/C(C#CO)=C\C → C=CC(=C=CO)C#CC: 72
- CCc1onnc1Br → C/C=C1\ONN=C1Br: 100
- C=C([SiH3])CC([O-])COC → [CH-]=C([SiH3])CC(O)COC: 15
- C=CC1=CCC1=O → C=CC1=C(O)C=C1: 93
- S=CC1=C(Cl)C(Cl)CO1 → S/C=C1\OCC(Cl)=C1Cl: 65